Computed reactions, easiest found (electronic energies, gas phase; reactants and products apart; closed-shell steps only)

Reactions of CC(C=O)SCl.O=C=C(Cl)C=O
* C/C(=C\OC(=O)C(Cl)C=O)SCl, activation energy 141 ± 4 kJ/mol, ΔE -111 ± 4 kJ/mol
* C[C@H](SCl)[C@@H](O)C(Cl)=C=O.[C-]#[O+], activation energy 215 ± 4 kJ/mol, ΔE -38 ± 4 kJ/mol
* CC(SCl)C(=O)O/C=C(/Cl)[C]O, activation energy 270 ± 4 kJ/mol, ΔE +79 ± 4 kJ/mol

Reactions of C=C1CBOC1=S
* S=C=C1CBOC1, activation energy 308 ± 9 kJ/mol, ΔE +57 ± 2 kJ/mol
* CC1=C([S-])[O+]=BC1, activation energy 333 ± 2 kJ/mol, ΔE +235 ± 9 kJ/mol
* C=C1B(C)OC1=S, activation energy 339 ± 2 kJ/mol, ΔE +41 ± 2 kJ/mol
* C=C1C=[BH-]OC1=[SH+], activation energy 367 ± 9 kJ/mol, ΔE +144 ± 2 kJ/mol
* C=C1CB=[O+][C-]1S, activation energy 420 ± 2 kJ/mol, ΔE +294 ± 9 kJ/mol